[1,5] shift of a group, calculated reaction energy (gas phase, no zero-point energy; closed-shell steps only; ±3 kJ/mol)

reaction energy in kJ/mol
- CC1N=C(O)C=C1O → CC1(O)C=NC(O)=C1: 65
- S=C=C=C(Cl)C1CN1 → ClC1=CCNSC#C1: 33
- CCc1c(C)ccn1C → CCC1=NC(C)C=C1C: 13
- O=Cc1ccc(C(F)(F)F)cc1 → O=CC1(F)C=CC(=C(F)F)C=C1: 198
- C#C/C(C)=C(\CO)C(C)=O → C=C(C(C)=O)C(C)=C=CO: -12
- C/C(CCN)=N\C(=N)N → C=C(C)/N=C(/N)NCN: 41
- C=CC(C)/C(C)=C(\C)N=C → C=CC/N=C(C)\C(C)=C/C: -20
- CC1N=C(O)C=C1O → Cn1cc(O)cc1O: 50
- C=CC(=C=CCCl)/N=C1\CN1 → C=CC1=NC(=N)C/C1=C\CCl: -276
- C=C/N=C1\CSCC(=O)O1 → C=C1/N=C/CSCC(=O)O1: 22
- CC(=O)/N=C1/CC1Br → C=C1N=C(C)OC1Br: -127
- C#C/N=C1/COC=N1 → C#CN1C/C1=N\C=O: 161